Calculated reaction energies (gas phase, no zero-point energy; products apart; closed-shell steps only)

# N=C1CC=C(N)C1=O
→ NC1=C[C@@H]2N[C@@H]2C1=O: ΔE = 20.9 ± 0.6 kcal/mol
→ [NH-]C1=CCC(=[NH2+])C1=O: ΔE = 39.2 ± 2.1 kcal/mol  ([1,2] hydrogen shift)
→ N#CC/C=C(/N)[C]O: ΔE = 57.8 ± 0.6 kcal/mol
→ NC1=CC=C(N)C1=O: ΔE = 8.8 ± 0.6 kcal/mol  ([1,3] hydrogen shift)
→ N=C1CCC(=N)C1=O: ΔE = 8.6 ± 0.6 kcal/mol  ([1,3] hydrogen shift)
→ NC1=CCC=NC1=O: ΔE = -0.8 ± 0.6 kcal/mol
→ N=C1C(=O)[C@@]2(N)C[C@@H]12: ΔE = 36.3 ± 0.6 kcal/mol
→ N=C1C=CC(N)=C1O: ΔE = 13.5 ± 0.6 kcal/mol  ([1,5] hydrogen shift)

# C[C@@H]1NCOC[C@]1(C)S
→ C.CC1NCOCC1=S: ΔE = 21.6 ± 0.6 kcal/mol  (loss of methane)

# CCN(CC)C(C)(C)O
→ [CH2-]C(C)(O)[NH+](CC)CC: ΔE = 60.5 ± 0.6 kcal/mol  ([1,3] hydrogen shift)
→ C.CCN(CC)C(C)=O: ΔE = -9.8 ± 0.6 kcal/mol  (loss of methane)
→ CCN(CCO)C(C)C: ΔE = 5.5 ± 0.6 kcal/mol

# C/N=C/C(O)S
→ C/[NH+]=C/C(O)[S-]: ΔE = 16.5 ± 0.4 kcal/mol  ([1,4] hydrogen shift)
→ C/N=C/C=S.O: ΔE = 12.6 ± 0.4 kcal/mol  (loss of water)
→ C/N=C/C=O.S: ΔE = 13.9 ± 0.4 kcal/mol  (loss of hydrogen sulfide)